Calculated reactions (gas phase, no zero-point energy; ±3 kJ/mol)

Reactions of C=C(CCl)/C(Cl)=C(\O)C#CO

| product | barrier (kJ/mol) | kind |
|---|---|---|
| C/C(CCl)=C(/Cl)C(=O)C#CO | 103 | [1,5] hydrogen shift |
| C=C(CCl)C(Cl)=C=C=C=O.O | 223 | loss of water |
| C=C=C(Cl)C(=O)C#CO.CCl | 314 | loss of chloromethane |
| C=C1[C@H](Cl)[C@@]1(Cl)C(O)=C=CO | 327 |  |

Reactions of C[C@H](F)[C@]12N[C@H]1S2

| product | barrier (kJ/mol) | kind |
|---|---|---|
| CC(F)C(=S)C=N | 59 |  |
| CC(F)C(=N)C=S | 63 |  |